Computed reactions, easiest found (electronic energies, gas phase; products apart; closed-shell steps only; machine-learned potential)

reaction, barrier, reaction energy (kJ/mol)
SCCCl >> C1CS1.Cl  257 ± 1  +69 ± 1
SCCCl >> C=CS.Cl  265 ± 1  +77 ± 1
SCCCl >> CC=S.Cl  281 ± 1  +66 ± 1
SCCCl >> C=CCl.S  326 ± 1  +94 ± 1
SCCCl >> S=CCCl.[H][H]  355 ± 1  +156 ± 1
SCCCl >> C=S.CCl  372 ± 1  +117 ± 1
CCOC(C)CC >> C=CCC.CCO  287 ± 1  +81 ± 1
CCOC(C)CC >> C=C.CCC(C)O  304 ± 1  +76 ± 1
CCOC(C)CC >> CC=O.CCCC  380 ± 8  +26 ± 1
CCOC(C)CC >> CC.CC(C)C=O  416 ± 9  +21 ± 1